Calculated reactions, lowest barriers found (electronic energies, gas phase; products apart, ions in contact; closed-shell steps only)

Start: C=CC(=C=C=O)C(C)Cl
1. C=C[C@@]1(C=C=O)C[C@@H]1Cl; Ea = 55 ± 2 kcal/mol, energy change 1 ± 1 kcal/mol
2. C=CC(=C=C=O)C=C.Cl; Ea = 57 ± 1 kcal/mol, energy change 20 ± 1 kcal/mol
3. CC(Cl)C1=CCOC#C1; Ea = 63 ± 1 kcal/mol, energy change 55 ± 1 kcal/mol
4. C/C=C1/C(=C=O)C1(C)Cl; Ea = 66 ± 2 kcal/mol, energy change 12 ± 1 kcal/mol
5. C#C.CC(Cl)C#CC=O; Ea = 76 ± 1 kcal/mol, energy change 47 ± 1 kcal/mol
6. C=C=C(C#CO)C(C)Cl; Ea = 89 ± 1 kcal/mol, energy change 31 ± 1 kcal/mol

Start: CC1CN(C)C=C(/C=N\O)O1
1. CC1CN(C)C/C(=C\N=O)O1; Ea = 37 ± 1 kcal/mol, energy change 16 ± 1 kcal/mol
2. C=CCN(C)CC(=O)/C=N\O; Ea = 58 ± 1 kcal/mol, energy change 16 ± 1 kcal/mol
3. C/N=C/C(=O)/C=N\O.C=CC; Ea = 58 ± 1 kcal/mol, energy change 29 ± 1 kcal/mol
4. C[C@@H]1CN(C)[C][C@H](/C=N\O)O1; Ea = 65 ± 1 kcal/mol, energy change 37 ± 1 kcal/mol
5. C=CCN(C)/C=C(O)/C=N\O; Ea = 71 ± 1 kcal/mol, energy change 16 ± 1 kcal/mol
6. CC1CN(C)C=C(C#[NH+])O1.[OH-]; Ea = 75 ± 1 kcal/mol, energy change 41 ± 1 kcal/mol

Start: COC(C)C(C)=C=N
1. C/C=C(\C)C=N.C=O; Ea = 51 ± 1 kcal/mol, energy change 2 ± 1 kcal/mol
2. CO[C@@H](C)[C@@H](C)C#N; Ea = 66 ± 1 kcal/mol, energy change -25 ± 1 kcal/mol
3. C=COC.CC#CN; Ea = 67 ± 1 kcal/mol, energy change 35 ± 1 kcal/mol
4. C.CO/C=C(\C)C#N; Ea = 77 ± 1 kcal/mol, energy change -9 ± 1 kcal/mol

Start: C=CC/C(O)=C/C1CCC1
1. C[C@@H]1CC(=O)[C@@H]1C1CCC1; Ea = 44 ± 1 kcal/mol, energy change -9 ± 1 kcal/mol
2. C=CC.O=C=CC1CCC1; Ea = 45 ± 1 kcal/mol, energy change 18 ± 1 kcal/mol
3. C=CCC(=O)/C=C/CCC; Ea = 47 ± 1 kcal/mol, energy change -16 ± 1 kcal/mol
4. C=CCC(=O)CC1CCC1; Ea = 63 ± 1 kcal/mol, energy change -8 ± 1 kcal/mol
5. C#C.C=C(O)CC1CCC1; Ea = 73 ± 1 kcal/mol, energy change 39 ± 1 kcal/mol
6. C=CC=C=CC1CCC1.O; Ea = 81 ± 1 kcal/mol, energy change 25 ± 1 kcal/mol

Start: SC1=C(Cl)CC1
1. C=C(S)C(=C)Cl; Ea = 36 ± 1 kcal/mol, energy change -3 ± 1 kcal/mol
2. S=CC1(Cl)CC1; Ea = 51 ± 2 kcal/mol, energy change 3 ± 1 kcal/mol
3. Cl.S=C=C1CC1; Ea = 61 ± 1 kcal/mol, energy change 30 ± 1 kcal/mol
4. S=C1CC=C1Cl.[H][H]; Ea = 76 ± 1 kcal/mol, energy change 34 ± 1 kcal/mol

Start: CC1C/C1=C1\CO1
1. C[C@@H]1C[C@]12CC2=O; Ea = 31 ± 2 kcal/mol, energy change -18 ± 1 kcal/mol

Start: C#CCC/C(O)=C/NC(C)=O
1. C=C1CCC(=O)C1NC(C)=O; Ea = 53 ± 1 kcal/mol, energy change -35 ± 1 kcal/mol
2. C=C1CC/C(=C/NC(C)=O)O1; Ea = 66 ± 1 kcal/mol, energy change -23 ± 1 kcal/mol
3. C.C#CCCc1c[nH]c(=O)o1; Ea = 93 ± 1 kcal/mol, energy change 4 ± 1 kcal/mol

Start: C=CC(CO)CC#CC
1. C=CC1CO/C(=C/C)C1; Ea = 62 ± 1 kcal/mol, energy change -24 ± 1 kcal/mol
2. CC#CC[C@@H]1CO[C@H]1C; Ea = 69 ± 1 kcal/mol, energy change 6 ± 1 kcal/mol
3. C=CC1CC=C(C)OC1; Ea = 79 ± 1 kcal/mol, energy change -29 ± 1 kcal/mol
4. CC1=C=C[C@@H](CO)[C@H]1C; Ea = 80 ± 2 kcal/mol, energy change 31 ± 2 kcal/mol